[1,3] hydrogen shift: 15 computed examples (gas phase, electronic energies; closed-shell steps only; from a machine-learned potential)

(barrier, reaction energy; kcal/mol)
C=C=[N+]([BH2-]C(=O)S)C=O | C=CN(BC(=O)S)C=O | 25.4 ± 0.6 | -42.9 ± 0.6
C=C(C)SC(C(=N)O)P(N)Br | C=C(C)SC(C(N)=O)P(N)Br | 32.9 ± 0.8 | -16.0 ± 0.8
CCCC(C)(N)/N=C/O | CCCC(C)(N)NC=O | 34.7 ± 0.6 | -12.3 ± 0.6
C=N/C(CCl)=C(\N)O | C=N/C(CCl)=C(\[NH3+])[O-] | 38.1 ± 0.6 | 12.7 ± 0.6
C=C(N)NN=C(C)C | CC(C)=N/N=C(/C)N | 46.6 ± 0.6 | -16.8 ± 0.6
C/N=N/C=C=C=C=S | CNN=C=C=C=C=S | 51.0 ± 0.6 | 7.4 ± 2.1
O[Si@@H]1CC(=S)O[C@@H](F)O1 | O[Si@@H]1C=C(S)O[C@@H](F)O1 | 54.4 ± 0.6 | 4.8 ± 0.6
CP(CCN)C(=O)CC=O | CP(CCN)/C(O)=C/C=O | 54.9 ± 0.7 | -3.5 ± 0.7
CCC(CN)N(C)C(C)=N | C=C(N)N(C)C(CC)CN | 62.1 ± 0.7 | 9.2 ± 0.7
N=C(C(=O)C(Cl)[SiH2]S)C(O)=S | N=C(C(O)=S)/C(O)=C(\Cl)[SiH2]S | 63.4 ± 0.8 | 4.0 ± 0.8
C[C@@H](NO)O[C@H](C)C(O)=S | C/C(OC(C)NO)=C(/O)S | 65.4 ± 0.7 | 11.8 ± 0.7
[BH3-]/[O+]=C/CC#N | [BH3-][OH+]/C=C/C#N | 67.5 ± 0.5 | 8.2 ± 0.4
CSC[C@@H](Br)[C@H](N)CN | CSC[C-](Br)C([NH3+])CN | 69.8 ± 0.6 | 57.9 ± 0.6
[BH3-]/[O+]=C/CC#N | [BH3-][OH+]/C=C\C#N | 73.2 ± 0.5 | 5.5 ± 0.4
CON([SiH2]N)C(C)C=O | CON([SiH2]N)/C(C)=C/O | 77.3 ± 0.6 | 6.1 ± 0.6